Calculated reactions, lowest barriers found (gas phase, no zero-point energy; reactants and products apart; closed-shell steps only; machine-learned potential)

# CN1CCN(C)C1=C=O
  C=[N+]1CCN(C)/C1=C\[O-]   activation energy 27.0 ± 0.6 kcal/mol, energy change 3.0 ± 0.7 kcal/mol  ([1,4] hydrogen shift)
  C=NCCN(C)C#CO   activation energy 61.0 ± 0.6 kcal/mol, energy change 32.7 ± 0.6 kcal/mol

---

# C[C@@H](CON)[C@H](C)F
  C=CC(C)CON.F   activation energy 60.7 ± 0.6 kcal/mol, energy change 17.1 ± 0.6 kcal/mol  (loss of hydrogen fluoride)
  C=C(C)C(C)F.NO   activation energy 68.5 ± 0.6 kcal/mol, energy change 15.3 ± 0.6 kcal/mol
  C=CC(C)F.CON   activation energy 88.8 ± 0.6 kcal/mol, energy change 28.0 ± 0.6 kcal/mol
  CC[C@@H](ON)[C@H](C)F   activation energy 106.3 ± 0.6 kcal/mol, energy change -1.0 ± 0.6 kcal/mol

---

# C/C=N/CON.C=CC(=O)OC
  COC(=O)CCC(C)/N=C\ON   activation energy 26.9 ± 0.8 kcal/mol, energy change -32.0 ± 0.8 kcal/mol  (addition)

---

# C=N/C(=C/C)SN
  CC1CN=C1SN   activation energy 34.0 ± 0.5 kcal/mol, energy change -2.4 ± 0.5 kcal/mol  (ring closure (ring of 4))
  C=N[C-](CC)[S+]=N   activation energy 76.0 ± 2.1 kcal/mol, energy change 14.4 ± 0.5 kcal/mol  ([1,4] hydrogen shift)

---

# COCC(C)CN=C=O
  C=C(C)COC.N#CO   activation energy 63.2 ± 0.6 kcal/mol, energy change 42.0 ± 0.6 kcal/mol
  C/C=C\OC.C=NC=O   activation energy 68.1 ± 0.6 kcal/mol, energy change 44.0 ± 0.6 kcal/mol
  C=C(C)COC.N=C=O   activation energy 74.3 ± 0.6 kcal/mol, energy change 17.3 ± 0.6 kcal/mol  (loss of isocyanic acid)
  C=CCOC.C=NC=O   activation energy 75.3 ± 0.7 kcal/mol, energy change 48.7 ± 0.6 kcal/mol
  C=NC(=O)C(C)COC   activation energy 101.4 ± 0.6 kcal/mol, energy change 15.0 ± 0.6 kcal/mol  ([1,3] shift of a group)

---

# CSCC1=COCN1CO
  C=[N+](CO)/C(=C\[O-])CSC   activation energy 28.8 ± 0.7 kcal/mol, energy change 9.1 ± 0.7 kcal/mol  (ring opening)
  C=O.CSCC1=NCOC1   activation energy 46.4 ± 0.7 kcal/mol, energy change 8.9 ± 0.7 kcal/mol  (loss of formaldehyde)